[4+2] cycloaddition: 10 computed examples (gas phase, no zero-point energy; relative to the pair in contact; machine-learned potential, ±0.6 kcal/mol)

barrier, reaction energy in kcal/mol
- C=C/C=C/C#CC.O=[N+]=O → CC#CC1C=CCO[N+]1=O: 1.0, -26.9
- C=C/C=C/CO.CC#[O+] → CC1=[O+]CC=CC1CO: 1.7, -30.9
- C=C/C=C\CC.C=[NH2+] → CCC1C=CCC[NH2+]1: 3.3, -46.0
- C=C/C=C\CC.C=[NH2+] → CCC1C=CC[NH2+]C1: 4.3, -42.8
- C#CC/C=C\C=C.C=[NH2+] → C#CCC1C=CCC[NH2+]1: 9.4, -41.0
- C#C/C=C/C.O=[N+]=O → CC1C=C=CO[N+]1=O: 9.5, -5.8
- C/C=C/Cc1ccccc1.CC#[O+] → C/C=C/CC1=C[C@@H]2C=C[C@H]1C(C)=[O+]2: 13.2, 8.8
- C#C/C=C\C=C.C=[NH2+] → C=CC1C=C=C[NH2+]C1: 24.1, 3.2
- C/C=C\C#N.O=[N+]=O → CC1C=C=N[N+](=O)O1: 26.4, 25.1
- C=C(C)C(=O)O.O=[N+]=O → CC1=C(O)O[N+](=O)OC1: 31.5, 25.3